[2+2] cycloaddition, calculated (electronic energies, gas phase; relative to separate molecules; machine-learned potential)

barrier, reaction energy in kcal/mol
O=C(Cl)C1=NS1.SN1C=C1 → [O-]/C(Cl)=C1/N2C3C(N3S)[S+]12: -4.5 ± 0.8, -20.2 ± 0.7
C=C=NP1CC1.O=C=C=CN=O → O=C=C=CN1OC/C1=N/P1CC1: 14.8 ± 0.9, -33.4 ± 0.8
C=C=NP1CC1.O=C=C=CN=O → O=C=C1/C(=N\P2CC2)CC1N=O: 5.5 ± 0.9, -46.5 ± 0.9
CO/C=C/CS.ClC1=CN1 → COC1C(CS)C2[C-](Cl)[NH+]12: 15.9 ± 0.7, -17.9 ± 0.7
C1=CC12C[SiH2]2.C=CCPC → CPC[C@H]1C[C@H]2[C@@H]1[C@@]21C[SiH2]1: 30.5 ± 2.1, -49.2 ± 0.7
O=C(Cl)C1=NS1.SN1C=C1 → [O-]/C(Cl)=C1\N2C3C(N3S)[S+]12: -4.0 ± 0.9, -24.7 ± 0.8